Easiest reactions found, calculated (gas phase, no zero-point energy; reactants and products apart)

{"reactant": "CNC1CCC1=N", "reactions_kj_mol": [{"product": "C[NH2+][CH-]CCC#N", "reaction_energy": 143, "barrier": 216, "error": 2}, {"product": "C/N=C/CC[C]N", "reaction_energy": 108, "barrier": 261, "error": 9}, {"product": "C=C=N.C=CNC", "reaction_energy": 102, "barrier": 263, "error": 2, "type": "retro-[2+2] cycloaddition"}, {"product": "CNC1CC=C1N", "reaction_energy": 17, "barrier": 342, "error": 2, "type": "[1,3] hydrogen shift"}]}

---

{"reactant": "C=CC(N)CC(C)=O", "reactions_kj_mol": [{"product": "C=C(C)O.C=CC=N", "reaction_energy": 112, "barrier": 175, "error": 2}, {"product": "C=C1C[C@H](N)[C@@H](C)O1", "reaction_energy": -5, "barrier": 226, "error": 2}, {"product": "CC1(O)CC=C(N)C1", "reaction_energy": -46, "barrier": 262, "error": 2}, {"product": "C=CC(=C)N.CC=O", "reaction_energy": 90, "barrier": 286, "error": 2, "type": "loss of acetaldehyde"}, {"product": "CC1=C[C@H](N)[C@H](C)O1", "reaction_energy": -14, "barrier": 290, "error": 2}, {"product": "C=CC(N)CC(=C)O", "reaction_energy": 39, "barrier": 291, "error": 2, "type": "[1,3] hydrogen shift"}, {"product": "C.C=CC1CC(=O)N1", "reaction_energy": 42, "barrier": 380, "error": 2, "type": "loss of methane"}]}

---

{"reactant": "C1#[N+][N-]CO1.Cc1ncoc1C", "reactions_kj_mol": [{"product": "Cc1ncoc1CC1N=NCO1", "reaction_energy": -264, "barrier": 48, "error": 4, "type": "addition"}]}

---

{"reactant": "CC[C@](O)(OC)[C@@H]1CN1C", "reactions_kj_mol": [{"product": "CCC(=O)C1CN1C.CO", "reaction_energy": 51, "barrier": 193, "error": 3, "type": "loss of methanol"}, {"product": "CC.COC(=O)C1CN1C", "reaction_energy": 5, "barrier": 355, "error": 3, "type": "loss of ethane"}]}